[R]c1ccccc1 with hydrogen chloride (addition): calculated barriers for 8 substituents R (electronic energies, gas phase; relative to separate molecules; lowest routes found; machine-learned potential, ±0.7 kcal/mol)

R = aminomethyl: Cl.NCc1ccccc1 → NCC1=CC=CCC1Cl

| R | barrier (kcal/mol) | reaction energy (kcal/mol) |
|---|---|---|
| 2-hydroxyethyl | 41.5 | 13.8 |
| carbamoyl | 43.4 | 13.5 |
| amino | 46.1 | 13.6 |
| aminomethyl | 46.8 | 12.9 |
| dihydroxyboryl | 47.7 | 14.3 |
| fluoromethyl | 48.0 | 13.2 |
| cyclopropyl | 48.2 | 14.6 |
| methoxy | 49.9 | 13.2 |